Partners for CC#CC1=CC(=O)OC1=O: lowest calculated barriers found (gas phase, no zero-point energy; relative to separate molecules; products in contact; machine-learned potential, ±0.8 kcal/mol)

| partner | products | barrier (kcal/mol) | reaction energy (kcal/mol) |
|---|---|---|---|
| formaldehyde oxide | CC#CC1=CC2(OCOO2)OC1=O | -5 | -43 |
| dimethylborane | CC#CC1=CC(=O)OC1OB(C)C | 7 | -46 |
| phosphaethene | CC1=C=C2C(=O)OC(=O)C2PC1 | 12 | -27 |
| 1,3-butadiene | CC#C[C@]12CC=CC[C@H]1C(=O)OC2=O | 14 | -38 |
| ammonia | CC#C/C(=C/C(N)=O)C(=O)O | 28 | -10 |
| pyridine | C=C=C=C1C=C([O-])OC1=O.c1cc[nH+]cc1 | 29 | +28 |
| methylamine | CC#CC1=CC(O)(NC)OC1=O | 29 | -7 |
| imidazole | CC1=C=C2C(=O)OC(=O)[C@H]2[C@H]2NC=N[C@@H]12 | 33 | +3 |
| hydrogen sulfide | CC#CC1=CC(O)(S)OC1=O | 37 | 0 |
| formic acid | CC#C[C@H]1C(=O)OC(=O)[C@@H]1OC=O | 37 | -4 |
| silane | CC#CC1=CC(=O)OC1O[SiH3] | 40 | -32 |